Loss of hydrogen chloride, calculated barrier and reaction energy (gas phase, no zero-point energy; products apart; closed-shell steps only)

(barrier, reaction energy; kJ/mol)
C=C(N)C(Cl)=C=C(C)CC>>C=C(N)C#CC(=C)CC.Cl  222 ± 3  75 ± 3
CCC(N)C(Cl)(Cl)CO>>CCC(N)/C(Cl)=C\O.Cl  219 ± 3  53 ± 3
C=C(O)C(Cl)NC>>C=C(O)/C=N\C.Cl  97 ± 2  83 ± 2
C=C(O)C(Cl)NC>>C=C(O)/C=N/C.Cl  113 ± 2  36 ± 2
C=C=C1CC(Cl)CO1>>C=C=C1CC=CO1.Cl  258 ± 2  66 ± 2
COC1=N[C@H](C=S)C[C@@]1(N)Cl>>COC1=NC(C=S)CC1=N.Cl  101 ± 3  63 ± 3
F[C@H](Cl)[C@@H]1OCCS1>>Cl.F/C=C1\OCCS1  283 ± 2  82 ± 2
O=NOCCCCl>>C=CCON=O.Cl  266 ± 2  85 ± 2
OC1(Cl)CCCNO1>>Cl.O=C1CCCNO1  97 ± 2  7 ± 2
COC1=N[C@H](C=S)C[C@@]1(N)Cl>>COC1=C(N)CC(C=S)=N1.Cl  123 ± 4  69 ± 3
CCCCl>>C1CC1.Cl  320 ± 1  111 ± 1
CCCCCl>>C=CCC.Cl  252 ± 1  80 ± 2
O=NC(Br)/C(Cl)=C1/CCC1=O>>Cl.O=NC(Br)=C=C1CCC1=O  306 ± 3  125 ± 3
CC[C@H](Cl)C1=C(CBr)C[C@@H]1C>>C/C=C\C1=C(CBr)CC1C.Cl  221 ± 3  68 ± 3
ClCCCCBr>>C=CCCBr.Cl  261 ± 2  82 ± 2